Easiest reactions found, calculated (gas phase, electronic energies)

From S[C]C1=CC1
1. CC=C=C=S; barrier 94 ± 2 kJ/mol, reaction energy -275 ± 2 kJ/mol
2. S=C=C1CC1; barrier 97 ± 3 kJ/mol, reaction energy -245 ± 2 kJ/mol
3. S[C@H]1C2=C[C@@H]21; barrier 113 ± 2 kJ/mol, reaction energy -70 ± 2 kJ/mol

* * *

From CCC(C)CN1CS1
1. C=[N+]([S-])CC(C)CC; barrier 114 ± 2 kJ/mol, reaction energy -13 ± 2 kJ/mol
2. CCC(C)C/N=C\S; barrier 177 ± 9 kJ/mol, reaction energy -79 ± 2 kJ/mol
3. C=NCSC(C)CC; barrier 278 ± 9 kJ/mol, reaction energy -47 ± 2 kJ/mol